Computed reactions and barriers (gas phase, electronic energies; products in contact; closed-shell steps only; machine-learned potential)

O=C([CH2:1]C[SiH3])[O-:2]>>[O-]/C(=[CH:1]\C[SiH3])[OH:2]
broken C1–H3; formed O2–H3
barrier 52.6 ± 0.4 kcal/mol; energy change +21.5 ± 0.4 kcal/mol

O=[C:2]([O-])[CH:1](CO)[CH2:3][Cl:4]>>O=[C:2]=O.OC[CH:1]=[CH2:3].[Cl-:4]
broken C1–C2, C3–Cl4
barrier 24.5 ± 0.6 kcal/mol; energy change -5.7 ± 0.6 kcal/mol

O=C([CH:1](CO)[CH2:3][Cl:4])[O-:2]>>O=C([C:1](CO)=[CH2:3])[OH:2].[Cl-:4]
broken C1–H5, C3–Cl4; formed O2–H5
barrier 57.4 ± 0.6 kcal/mol; energy change -8.5 ± 0.6 kcal/mol

O=C(C(CO)[CH2:2][Cl:3])[O-:1]>>O=C1C(CO)[CH2:2][O:1]1.[Cl-:3]
broken C2–Cl3; formed O1–C2
barrier 58.7 ± 0.6 kcal/mol; energy change +2.0 ± 0.6 kcal/mol

O=C([O-])[CH:2](CCl)[CH2:1][OH:3]>>O=C([O-])[CH2:2]CCl.[CH2:1]=[O:3]
broken C1–C2, O3–H4; formed C2–H4
barrier 76.8 ± 0.6 kcal/mol; energy change +17.9 ± 0.6 kcal/mol

C[C@@H](C(=O)[O-:1])[C@@H]1[CH2:2][O:3]1>>C[C@H]1C(=O)[O:1][CH2:2][C@@H]1[O-:3]
broken C2–O3; formed O1–C2
barrier 24.4 ± 0.3 kcal/mol; energy change -1.6 ± 0.3 kcal/mol

C[C@@H:1]([C:2](=O)[O-])[C@@H:3]1C[O:4]1>>C/[CH:1]=[CH:3]/C[O-:4].O=[C:2]=O
broken C1–C2, C3–O4
barrier 29.3 ± 0.4 kcal/mol; energy change +17.8 ± 0.3 kcal/mol

C[C@@H](C(=O)[O-:1])[C@@H:2]1[CH2:3][O:4]1>>CC(C(=O)[OH:1])/[CH:2]=[CH:3]/[O-:4]
broken C2–O4, C3–H5; formed O1–H5
barrier 52.7 ± 2.0 kcal/mol; energy change -10.3 ± 0.3 kcal/mol

C[C@@H:1](C(=O)[O-:2])[C@@H]1CO1>>C/[C:1](=C(\[O-])[OH:2])C1CO1
broken C1–H3; formed O2–H3
barrier 53.5 ± 0.3 kcal/mol; energy change +22.0 ± 0.3 kcal/mol

C[C@@H](C(=O)[O-:1])[C@@H:2]1[CH2:3][O:4]1>>CC(C(=O)[OH:1])[C:2](=[CH2:3])[O-:4]
broken C2–H5, C3–O4; formed O1–H5
barrier 66.2 ± 2.0 kcal/mol; energy change -16.6 ± 0.3 kcal/mol

C[C@@H](C(=O)[O-:1])[C@H:2]1O[CH2:3]1>>CC1C(=O)[O:1][CH2:3]O[CH-:2]1
broken C2–C3; formed O1–C3
barrier 74.2 ± 0.4 kcal/mol; energy change +43.8 ± 0.4 kcal/mol

O=C(C[CH2:1]c1ccc(C(F)(F)F)cc1)[O-:2]>>O=C(C[CH-:1]c1ccc(C(F)(F)F)cc1)[OH:2]
broken C1–H3; formed O2–H3
barrier 21.7 ± 1.1 kcal/mol; energy change +18.1 ± 1.1 kcal/mol

O=C([CH2:1]Cc1ccc(C(F)(F)F)cc1)[O-:2]>>[O-]/C(=[CH:1]\Cc1ccc(C(F)(F)F)cc1)[OH:2]
broken C1–H3; formed O2–H3
barrier 54.9 ± 1.1 kcal/mol; energy change +21.2 ± 1.1 kcal/mol

O=C(C[CH2:1][c:3]1ccc(C(F)(F)F)cc1)[O-:2]>>FC(F)(F)c1cc[c-:3]cc1.O=C1C[CH2:1][O:2]1
broken C1–C3; formed C1–O2
barrier 76.7 ± 1.1 kcal/mol; energy change +73.4 ± 1.1 kcal/mol

CC(=O)[O:4][CH2:1][CH2:2][C:3](=O)[O-]>>CC([O-])=[O:4].O=[C:3]=O.[CH2:1]=[CH2:2]
broken C1–O4, C2–C3
barrier 37.6 ± 0.4 kcal/mol; energy change +3.7 ± 0.4 kcal/mol

CC([O:3][CH2:1][CH2:2]C(=O)[O-])=[O:4]>>CC(=[O:3])[OH:4].O=C([O-])[CH:2]=[CH2:1]
broken C1–O3, C2–H5; formed O4–H5
barrier 46.1 ± 0.4 kcal/mol; energy change -4.1 ± 0.4 kcal/mol

CC(=O)[O:4][CH2:1][CH2:2]C(=O)[O-:3]>>CC([O-])=[O:4].O=C([CH:2]=[CH2:1])[OH:3]
broken C1–O4, C2–H5; formed O3–H5
barrier 51.2 ± 0.4 kcal/mol; energy change -5.7 ± 0.4 kcal/mol

CC(=O)OC[CH2:1]C(=O)[O-:2]>>CC(=O)OC/[CH:1]=C(\[O-])[OH:2]
broken C1–H3; formed O2–H3
barrier 51.8 ± 0.4 kcal/mol; energy change +17.5 ± 0.4 kcal/mol

O=C([CH2:2][CH2:1][CH2:4]c1ccccc1)[O-:3]>>[O-]C(=[CH2:2])[OH:3].c1ccc([CH:4]=[CH2:1])cc1
broken C1–C2, C4–H5; formed O3–H5
barrier 54.0 ± 0.5 kcal/mol; energy change +42.8 ± 0.5 kcal/mol

O=C([CH2:1]CCc1ccccc1)[O-:2]>>[O-]/C(=[CH:1]\CCc1ccccc1)[OH:2]
broken C1–H3; formed O2–H3
barrier 55.5 ± 0.5 kcal/mol; energy change +23.7 ± 0.5 kcal/mol

O=[C:3]([O-])[CH2:2][CH2:1][CH2:4]c1ccccc1>>O=[C:3]=O.[CH2:1]=[CH2:2].c1ccc([CH2-:4])cc1
broken C1–C4, C2–C3
barrier 66.0 ± 0.5 kcal/mol; energy change +53.4 ± 0.5 kcal/mol

O=C(CC[CH2:2][c:3]1ccccc1)[O-:1]>>O=C1CC[CH2:2][O:1]1.c1cc[c-:3]cc1
broken C2–C3; formed O1–C2
barrier 73.9 ± 0.5 kcal/mol; energy change +62.0 ± 0.5 kcal/mol

O=[C:3]([CH2:2][CH2:1]Cc1ccccc1)[O-:4]>>O=[C-:3][OH:4].c1ccc(C[CH:1]=[CH2:2])cc1
broken C1–H5, C2–C3; formed O4–H5
barrier 75.2 ± 0.5 kcal/mol; energy change +62.3 ± 0.5 kcal/mol

O=C([CH2:2][CH2:1]Cc1ccccc1)[O-:3]>>[O-]C(=[CH2:2])[O:3][CH2:1]Cc1ccccc1
broken C1–C2; formed C1–O3
barrier 102.7 ± 0.5 kcal/mol; energy change +35.9 ± 0.5 kcal/mol

C[CH:1](C(=O)[O-:2])[O:3]C(F)(F)F>>C[CH:1]1C(=O)[O:2]1.FC(F)(F)[O-:3]
broken C1–O3; formed C1–O2
barrier 25.3 ± 0.7 kcal/mol; energy change +18.6 ± 0.7 kcal/mol

O=C([CH:2]([CH3:1])[O:4]C(F)(F)F)[O-:3]>>FC(F)(F)[O-:4].O=C([CH:2]=[CH2:1])[OH:3]
broken C1–H5, C2–O4; formed O3–H5
barrier 44.6 ± 0.7 kcal/mol; energy change -13.9 ± 0.7 kcal/mol

C[CH:1](OC(F)(F)F)C(=O)[O-:2]>>C/[C:1](OC(F)(F)F)=C(/[O-])[OH:2]
broken C1–H3; formed O2–H3
barrier 50.7 ± 0.7 kcal/mol; energy change +25.6 ± 0.7 kcal/mol

CC(O[C:3](F)(F)[F:4])[C:1](=O)[O-:2]>>CC(O[C:3](F)(F)[O-:2])[C:1](=O)[F:4]
broken C1–O2, C3–F4; formed C1–F4, O2–C3
barrier 63.9 ± 0.7 kcal/mol; energy change -3.4 ± 0.7 kcal/mol

CC(O[C:2](F)(F)[F:3])C(=O)[O-:1]>>CC1O[C:2](F)(F)[O:1]C1=O.[F-:3]
broken C2–F3; formed O1–C2
barrier 65.2 ± 0.7 kcal/mol; energy change +39.5 ± 0.7 kcal/mol

CO[CH:1](C)C(=O)[O-:2]>>CO/[C:1](C)=C(\[O-])[OH:2]
broken C1–H3; formed O2–H3
barrier 55.7 ± 0.3 kcal/mol; energy change +33.9 ± 0.3 kcal/mol

C[CH:1](C([O-])=[O:2])[O:3][CH3:4]>>C/[CH:1]=C(\[O-])[OH:2].[O:3]=[CH2:4]
broken C1–O3, C4–H5; formed O2–H5
barrier 62.1 ± 0.3 kcal/mol; energy change +30.2 ± 0.3 kcal/mol

C[CH:1]([C:2](=O)[O-])[O:3][CH3:4]>>C[CH:1]=[O:3].O=[C:2]=O.[CH3-:4]
broken C1–C2, O3–C4
barrier 72.3 ± 2.0 kcal/mol; energy change +70.3 ± 2.0 kcal/mol